[1,5] hydrogen shift: 15 computed examples (gas phase, electronic energies; closed-shell steps only)

(barrier, reaction energy; kcal/mol)
CCC#C/C(C)=C\N → CCC=C=C(C)C=N: 44.7 ± 0.6, 1.2 ± 0.6
FC#COC1=CC1F → F/C=[C-]/[O+]=C1C=C/1F: 53.7 ± 0.6, 21.9 ± 0.6
C=C/C=C(/C)CN(C)CC → C/C=C\C(C)=C\N(C)CC: 40.8 ± 0.7, 0.4 ± 0.7
C/C(=C\C(=O)F)CS → C=C(/C=C(\O)F)CS: 42.1 ± 0.6, 23.7 ± 0.6
C=C(C)/N=C(\C)CCC → C=C(CCC)N=C(C)C: 41.4 ± 0.6, -0.2 ± 0.6
C=C=C1CCC(C=O)=N1 → C=CC1=NC(C=O)=CC1: 72.8 ± 0.6, -15.8 ± 0.6
C=C=C=C(CC)C(C)O → CC#C/C(CC)=C(\C)O: 60.4 ± 0.4, -17.3 ± 0.4
CC1=NC(=C=CN)CCC1 → CC1=CCCC(/C=C\N)=N1: 55.8 ± 0.8, -26.5 ± 0.7
C=C=C=C(CC)C(C)O → CC#C/C(=C\C)C(C)O: 62.5 ± 0.4, -13.2 ± 0.4
C=C=C/C(CC)=C(\C)O → C=C/C=C(/CC)C(=C)O: 31.3 ± 0.4, -11.8 ± 0.4
C/N=C(\N=S)C(C)C → C=N/C(=N\S)C(C)C: 11.4 ± 2.1, -17.9 ± 2.1
CSC1=NC=CC1C → CSC1=C(C)CC=N1: 32.2 ± 0.6, 2.3 ± 0.6
CC1=CSCO[SiH](O)N1N → CC1=[N+](N)[SiH]([O-])OCSC1: 34.6 ± 0.7, 17.8 ± 0.7
C1NC2=C1N=NN2 → C1NC2N=NN=C12: 53.0 ± 0.6, 7.5 ± 0.5
O=C1CO/C1=C(/S)Cl → OC1=C(C(=S)Cl)OC1: 14.0 ± 0.6, 6.4 ± 0.6